Calculated reactions and barriers (electronic energies, gas phase; products apart; from a machine-learned potential)

reactant: CC(=O)C(N)[C:1](C)([NH2:2])[NH2:3]
product: CC(=O)C(N)[C:1](C)=[NH:2].[NH3:3]
bonds: broken C1–N3, N2–H4; formed N3–H4
reaction energy: 12.0 ± 0.6 kcal/mol
barrier: 52.6 ± 0.6 kcal/mol

---

reactant: C1SC[S:2][CH:1]1[Br:3]
product: C1SC[S+:2]([Br:3])[CH-:1]1
bonds: broken C1–Br3; formed S2–Br3
reaction energy: 24.5 ± 0.4 kcal/mol
barrier: 37.5 ± 0.5 kcal/mol

reactant: C1S[CH2:1][S:3][CH:2]1[Br:4]
product: C1S[CH2:1][CH:2]1[S:3][Br:4]
bonds: broken C1–S3, C2–Br4; formed C1–C2, S3–Br4
reaction energy: 12.6 ± 0.4 kcal/mol
barrier: 72.3 ± 0.5 kcal/mol

reactant: Br[CH:2]1[CH2:1]SC[S:3]1
product: Br/[CH:2]=[CH:1]/SC[SH:3]
bonds: broken C1–H4, C2–S3; formed S3–H4
reaction energy: 20.5 ± 0.4 kcal/mol
barrier: 73.3 ± 2.0 kcal/mol

reactant: Br[CH:3]1SC[S:1][CH2:2]1
product: Br[C:3](SC[SH:1])=[CH2:2]
bonds: broken S1–C2, C3–H4; formed S1–H4
reaction energy: 19.2 ± 0.4 kcal/mol
barrier: 79.9 ± 0.5 kcal/mol

---

reactant: O=C(Br)[C@H:1]1[O:2][C@@:3]2(O)C[C@@H:4]12
product: O=C(Br)/[CH:1]=[CH:4]\C[C:3](O)=[O:2]
bonds: broken C1–O2, C3–C4
reaction energy: -50.5 ± 0.6 kcal/mol
barrier: 27.2 ± 0.6 kcal/mol

reactant: O=C(Br)[C@@H]1[C@@H]2C[C@:2]2([OH:3])[O:1]1
product: O=C(Br)[C@H]([C@@H]1C[C:2]1=[O:3])[OH:1]
bonds: broken O1–C2, O3–H4; formed O1–H4
reaction energy: -6.2 ± 0.6 kcal/mol
barrier: 50.5 ± 0.6 kcal/mol

reactant: O=[C:1]([Br:2])[C@@H:3]1[C@@H]2C[C@]2(O)[O:4]1
product: O=[C:1]1[C@H:3]([Br:2])[C@@H]2C[C@]2(O)[O:4]1
bonds: broken C1–Br2, C3–O4; formed C1–O4, Br2–C3
reaction energy: -31.4 ± 0.6 kcal/mol
barrier: 51.4 ± 0.6 kcal/mol

reactant: O=C(Br)[C@H]1O[C@@:1]2([OH:2])C[C@@H:3]12
product: O=C(Br)C1O[C:1](=[O:2])C[CH2:3]1
bonds: broken C1–C3, O2–H4; formed C3–H4
reaction energy: -57.5 ± 0.6 kcal/mol
barrier: 62.3 ± 0.6 kcal/mol

---

reactant: C=C[C@H](Cl)[C@:1](CP)([OH:2])[F:3]
product: C=CC(Cl)[C:1](CP)=[O:2].[FH:3]
bonds: broken C1–F3, O2–H4; formed F3–H4
reaction energy: 11.1 ± 0.6 kcal/mol
barrier: 44.3 ± 0.6 kcal/mol

reactant: O[C@@](F)(C[PH2:3])[C@@H](Cl)[CH:2]=[CH2:1]
product: O[C@@]1(F)C[PH:3][CH2:1][CH2:2][C@@H]1Cl
bonds: broken P3–H4; formed C1–P3, C2–H4
reaction energy: -27.5 ± 0.6 kcal/mol
barrier: 77.4 ± 0.6 kcal/mol

reactant: C=C[C@H](Cl)[C@@:1](F)([OH:2])[CH2:3]P
product: C=CC(Cl)[C:1](F)=[O:2].P[CH3:3]
bonds: broken C1–C3, O2–H4; formed C3–H4
reaction energy: 10.7 ± 0.6 kcal/mol
barrier: 82.0 ± 0.6 kcal/mol